Computed reactions, easiest found (gas phase, electronic energies; reactants and products apart; from a machine-learned potential)

From C=CC1=CC1Cl.PCCCl
- C=C[C@]1(PCCCl)C[C@@H]1Cl: barrier 32 ± 2 kcal/mol   reaction energy -42 ± 1 kcal/mol  (addition)
- C[C@H]([PH2]=CCCl)C1=C[C@H]1Cl: barrier 51 ± 2 kcal/mol   reaction energy 11 ± 1 kcal/mol  (addition)

---

From CO[C@H](C(=O)F)[C@@H](C)N
- CC=N.CO/C=C(/O)F: barrier 50 ± 1 kcal/mol   reaction energy 47 ± 1 kcal/mol
- CO/C(=C(/O)F)C(C)N: barrier 53 ± 1 kcal/mol   reaction energy 20 ± 1 kcal/mol
- COC(=C=O)C(C)N.F: barrier 63 ± 1 kcal/mol   reaction energy 39 ± 1 kcal/mol  (loss of hydrogen fluoride)
- C=CN.CO/C=C(/O)F: barrier 63 ± 1 kcal/mol   reaction energy 50 ± 1 kcal/mol
- C=O.CC(N)/C=C(/O)F: barrier 71 ± 1 kcal/mol   reaction energy 33 ± 1 kcal/mol  (loss of formaldehyde)
- C=CC(OC)C(=O)F.N: barrier 75 ± 1 kcal/mol   reaction energy 20 ± 1 kcal/mol  (loss of ammonia)
- CO[C@H]1[C@@H](C)N[C@@]1(O)F: barrier 91 ± 1 kcal/mol   reaction energy 18 ± 1 kcal/mol

---

From O=C(O)C(S)C(=O)O
- O=C=O.OC(O)=CS: barrier 34 ± 1 kcal/mol   reaction energy 10 ± 1 kcal/mol  (loss of carbon dioxide)
- O=C(O)C1SC1(O)O: barrier 35 ± 1 kcal/mol   reaction energy 19 ± 1 kcal/mol
- O=C=O.[O-]/C(O)=C\[SH2+]: barrier 43 ± 1 kcal/mol   reaction energy 36 ± 1 kcal/mol  (loss of carbon dioxide)
- O.O=C(O)C1SC1=O: barrier 54 ± 1 kcal/mol   reaction energy 33 ± 1 kcal/mol  (loss of water)
- O=C(O)O/C(O)=C\S: barrier 68 ± 1 kcal/mol   reaction energy 24 ± 1 kcal/mol  ([1,3] shift of a group)